Isomers, calculated energies in kcal/mol (gas phase, electronic energies; best shapes found; from a machine-learned potential, ±0.7 kcal/mol)

CS(=O)C1C=CC=CC=C1 < CS(=O)C1C2C=CC=CC21 < C[S+](O)[C-]1C=CC=CC=C1 < [CH2-][S+](O)C1C=CC=CC=C1
0, 4, 24, 29

NC(=S)NC(F)F < N/C(S)=N\C(F)F < N=C(S)NC(F)F < [NH3+]/C([S-])=N/C(F)F < N=C([S-])[NH2+]C(F)F
0, 11, 12, 26, 34

FC(F)(F)c1ccc(NC(=S)N[SiH3])cc1 < FC(F)(F)c1ccc(/N=C(/S)N[SiH3])cc1 < FC(F)(F)c1ccc(N/C(S)=N\[SiH3])cc1 < FC(F)(F)C1=CC/C(=N/C(=S)N[SiH3])C=C1 < FC(F)(F)c1ccc(/N=C(\[S-])[NH2+][SiH3])cc1
0, 13, 17, 29, 30

BrC1COCN1 < C=NC(Br)CO < C=C(Br)NCO
0, 5, 6